Isomers by computed energy, kJ/mol (gas phase, no zero-point energy; best shapes found; machine-learned potential)

CCOCC(CO)C(C)=O  0
CCOC/C(CO)=C(\C)O  45 ± 2
C=C(O)C(CO)COCC  50 ± 2

C=C(C)CCNC#N  0
CC1(C)CCN1C#N  12 ± 2
C=C(C)CCN=C=N  19 ± 2

CC[C@]1(S)NCC[C@@H]1C  0
C=C[C@H](C)[C@](N)(S)CC  48 ± 3
C=C[C@H](C)[C@]([NH3+])([S-])CC  128 ± 3

C=CC1COC(C)=N1  0
N#CCC/C=C\CO  12 ± 2
C=C=NC1CCOC1  102 ± 2
C=C=NC(C=C)CO  137 ± 2
C=C=N[C@H]1CO[C@H]1C  168 ± 2

C#CC(=C)C#N  0
C=C1C#CN=C1  324 ± 2
C1=NC2=C3CC132  391 ± 2

CO/C=C/C(C)(O)OC  0
COC[C@H]1O[C@@]1(C)OC  70 ± 2
COC[C@H]1O[C@]1(C)OC  75 ± 2

CC1(F)CC/C1=N/CF  0
C[C@]1(F)C[C@H]1/C=N/CF  17 ± 3
C[C@]1(F)C=C[C@@H]1NCF  27 ± 3
C[C@]1(F)C[C@H]2[C@@H]1N2CF  79 ± 3
CC1(F)[CH-][N+](CF)=CC1  80 ± 3

O=C1C=C(O)CC1  0
CC(=O)/C=C1\CO1  190 ± 1
C=C(O)C#CCO  233 ± 1
C=C(O)/C=C1\CO1  241 ± 1
O=C1C[C@H]1[C@H]1CO1  283 ± 1

C[C@H]1NCO[Si@@H]1N  0
C=N[C@H](C)[Si@@H](N)O  6 ± 2
C=C[SiH](N)OCN  35 ± 2
CC(NC=O)[SiH2]N  88 ± 2
CC1[NH2+]CO[Si-]1N  191 ± 2

O[C@H]1CC[C@H](O)C1Cl  0
CCC(=O)C(Cl)CO  1 ± 2
CC[C@H](O)[C@H](Cl)C=O  19 ± 2
CCC(O)/C(Cl)=C\O  47 ± 2
CC[C@H](O)[C@H]1O[C@@H]1Cl  112 ± 2